Computed reactions and their energies (electronic energies, gas phase; relative to separate molecules; from a machine-learned potential, ±0.6 kcal/mol)

reaction, reaction energy (kcal/mol)
Cc1ccc(C2=CC2)cc1.O=[O+][O-] -> Cc1ccc([C@@]23C[C@@H]2OOO3)cc1 | -72.2
Cc1ccc(C2=CC2)cc1.O=[O+][O-] -> CC1=CC=C(C2=CC2)[C@@H]2OOO[C@H]12 | -25.7